Calculated reactions (gas phase, electronic energies; closed-shell steps only; from a machine-learned potential)

{
  "reactant": "O=C(O)CCC(=O)C(O)CCl",
  "reactions_kcal_mol": [
    {
      "product": "O=C1CC[C@](O)([C@@H](O)CCl)O1",
      "barrier": 50.3,
      "error": 0.8
    },
    {
      "product": "O=C(O)CC[C@]1(O)O[C@H]1CCl",
      "barrier": 53.7,
      "error": 0.8
    },
    {
      "product": "OC1=CC[C@](O)([C@@H](O)CCl)O1",
      "barrier": 54.2,
      "error": 0.8
    },
    {
      "product": "O.O=C(O)CCC(=O)/C=C\\Cl",
      "barrier": 71.7,
      "error": 0.8,
      "type": "loss of water"
    },
    {
      "product": "O=C(O)C/C=C(/O)C(O)CCl",
      "barrier": 72.9,
      "error": 0.8,
      "type": "[1,3] hydrogen shift"
    },
    {
      "product": "O=C(CC=C(O)O)C(O)CCl",
      "barrier": 75.4,
      "error": 0.8,
      "type": "[1,3] hydrogen shift"
    },
    {
      "product": "O=C(O)CC/C(O)=C(\\O)CCl",
      "barrier": 76.2,
      "error": 0.8,
      "type": "[1,3] hydrogen shift"
    },
    {
      "product": "CCC(=O)C(O)CCl.O=C=O",
      "barrier": 81.8,
      "error": 0.8,
      "type": "loss of carbon dioxide"
    },
    {
      "product": "CCl.O=CC(=O)CCC(=O)O",
      "barrier": 100.4,
      "error": 0.8,
      "type": "loss of chloromethane"
    },
    {
      "product": "O=CCCC(=O)O.O=CCCl",
      "barrier": 103.9,
      "error": 0.8
    }
  ]
}

---

{
  "reactant": "CON1C[C@H](F)[C@H]1Cl",
  "reactions_kcal_mol": [
    {
      "product": "C=CF.CO/N=C\\Cl",
      "barrier": 53.7,
      "error": 2.1,
      "type": "retro-[2+2] cycloaddition"
    },
    {
      "product": "CO.FC1CN=C1Cl",
      "barrier": 61.4,
      "error": 0.6,
      "type": "loss of methanol"
    },
    {
      "product": "CO.F[C@H]1C=N[C@@H]1Cl",
      "barrier": 64.1,
      "error": 0.6,
      "type": "loss of methanol"
    },
    {
      "product": "CON1CC=C1Cl.F",
      "barrier": 76.9,
      "error": 0.6,
      "type": "loss of hydrogen fluoride"
    },
    {
      "product": "CON1C=CC1Cl.F",
      "barrier": 77.8,
      "error": 0.6,
      "type": "loss of hydrogen fluoride"
    }
  ]
}